Calculated relative energies of isomers, kcal/mol (gas phase, no zero-point energy; best shapes found; machine-learned potential, ±0.6 kcal/mol)

Cc1cc(C)ncn1 < C=C1C=C(C)N=CN1 < CC#C/C(C)=N\C=N < CC1=C=C(C)NC=N1
0, 18, 57, 58